Lowest calculated barriers found (gas phase, no zero-point energy; products apart; closed-shell steps only; machine-learned potential)

reaction, barrier, reaction energy (eV)
S=Cc1ccncc1>>S=C[C@@]12[C@H]3[C@@H]1C=N[C@H]32  3.81 ± 0.09  +2.74 ± 0.02
S=Cc1ccncc1>>S=CC1=C=CN=CC1  4.93 ± 0.02  +3.07 ± 0.03
C=C[C@H](S)[C@H](C=C)OCS>>C/C=C/OCS.C=CC=S  1.74 ± 0.03  +0.70 ± 0.03
C=C[C@H](S)[C@H](C=C)OCS>>C=C[C@H](O)[C@@H](S)C=C.C=S  1.85 ± 0.03  +0.75 ± 0.03
C=C[C@H](S)[C@H](C=C)OCS>>S/C=C\CC/C=C/OCS  1.91 ± 0.03  -0.09 ± 0.03
C=C[C@H](S)[C@H](C=C)OCS>>C=C[C@H](S)[C@H]1OCS[C@@H]1C  2.38 ± 0.03  -0.96 ± 0.03
C=C[C@H](S)[C@H](C=C)OCS>>C=C[C@H](S)[C@@H]1CCSCO1  2.65 ± 0.09  -0.92 ± 0.03
C=C[C@H](S)[C@H](C=C)OCS>>C/C=C/OCS.C=C=CS  2.92 ± 0.03  +1.44 ± 0.03
C=CC[C@H]1CC[C@H](C2CCC2)C1=O>>C1COC2=C(C1)CCC2C1CCC1  3.90 ± 0.09  -0.12 ± 0.02
C=CC[C@H]1CC[C@H](C2CCC2)C1=O>>C#C.C[C@H]1CC[C@H](C2CCC2)C1=O  5.10 ± 0.02  +1.63 ± 0.02
NC[C@H]1CC[C@@H](c2ccc(N)cc2)C1=O>>NC[C@H]1CC[C@@H](C2=C[C@H]3N[C@H]3C=C2)C1=O  3.88 ± 0.10  +1.83 ± 0.05
NC[C@H]1CC[C@@H](c2ccc(N)cc2)C1=O>>C=N.Nc1ccc(C2CCCC2=O)cc1  4.33 ± 0.05  +1.00 ± 0.05
C/C(=C\N)CNO>>CC(C=[NH2+])CN[O-]  2.42 ± 0.02  +1.84 ± 0.09
C/C(=C\N)CNO>>C=C(C)CN.N=O  2.44 ± 0.02  +1.44 ± 0.02
C/C(=C\N)CNO>>C/C(C=N)=C\N.O  2.59 ± 0.02  -1.42 ± 0.02
C/C(=C\N)CNO>>C=C(C=N)CNO.[H][H]  2.94 ± 0.02  +1.40 ± 0.02
C=CC[C@H]1CC[C@H](C(F)(F)F)C1=O>>C=CCOC1=CCCC1C(F)(F)F  2.24 ± 0.04  +0.85 ± 0.04
C=CC[C@H]1CC[C@H](C(F)(F)F)C1=O>>C=CC.O=C1C=CCC1C(F)(F)F  2.35 ± 0.04  +0.83 ± 0.04
C=CC[C@H]1CC[C@H](C(F)(F)F)C1=O>>FC(F)(F)C1=C2OCCCC2CC1  2.67 ± 0.04  -0.01 ± 0.04
C=CC[C@H]1CC[C@H](C(F)(F)F)C1=O>>C=CCC1CCC(=C(F)F)C1=O.F  3.18 ± 0.04  +1.19 ± 0.04
C=CC[C@H]1CC[C@H](C(F)(F)F)C1=O>>C=CCC1=C(O)C(C(F)(F)F)CC1  3.43 ± 0.04  +0.31 ± 0.04
NC#CCNCO>>C=O.NC#CCN  1.84 ± 0.02  +0.81 ± 0.02
NC#CCNCO>>C=C=CN.N=CO  2.14 ± 0.02  +0.06 ± 0.02
NC#CCNCO>>N[C]C1CNCO1  2.29 ± 0.02  +0.15 ± 0.02
NC#CCNCO>>C=NCC#CN.O  2.42 ± 0.02  +0.52 ± 0.02
NC#CCNCO>>NC1=CCNCO1  3.28 ± 0.02  -1.53 ± 0.02
NC#CCNCO>>N=C=CCNCO  3.40 ± 0.02  -0.46 ± 0.02
C=C/N=N/C(=C/C)N(N)OC>>C=C/N=N/C(CC)=N\N.C=O  1.00 ± 0.03  -1.30 ± 0.03